Isomers by computed energy, kcal/mol (gas phase, no zero-point energy; best shapes found; from a machine-learned potential)

CC[C@H]1C(C)=CO[C@@H]1N < CC[C@H](C=N)[C@@H](C)C=O < CCC(C=N)/C(C)=C\O
0, 6 ± 1, 14 ± 1

---

N#CC1=CCCN=N1 < N#CC1C=CCN=N1 < N#CC1=NN2CC2C1 < C=C/N=N\C(=C)C#N
0, 2 ± 1, 7 ± 1, 24 ± 1

---

N/C(C=S=O)=N/CBr < C=N/C(N)=C/S(=O)Br < C=NC(=N)CS(=O)Br < C=NC(=N)CSOBr < BrOSCC1=NCN1
0, 5 ± 2, 9 ± 2, 44 ± 2, 52 ± 2

---

C/C([O-])=C\C(=O)CC#N < C/C([O-])=C\C(O)=C/C#N < CC([O-])(C=C=O)CC#N < CC(O)=C=C([O-])CC#N < CC(=O)C1N=[C-]CC1=O
0, 13 ± 1, 38 ± 1, 41 ± 1, 58 ± 1

---

C=NCO/N=C(/N)CCl < C=NCC(N)(CCl)N=O < C=[N+]=CC(N)(CCl)N[O-]
0, 12 ± 1, 37 ± 1

---

CCC1=CCC1=P < C=C1C(P)=C1CC < CCC1=CC=C1P < CCC1=C2CC12P < C=C=C(C#[PH2])CC
0, 25 ± 1, 37 ± 1, 47 ± 1, 62 ± 1

---

CC(N)C(=O)C=N < N[C@H]1C[C@@H](N)C1=O < NC1=C(O)C(N)C1
0, 6 ± 1, 14 ± 1

---

C/C(F)=C/C(O)F ≈ O/C=C/CC(F)F < C=C[C@H](F)[C@H](O)F < OC(F)/C=C/CF < O[C@H](F)[C@@H]1C[C@H]1F
0, 0, 4 ± 1, 5 ± 1, 12 ± 1

---

C[C@@H]1N[C@H](O)O[C@H]1O < C[C@H]1[C@H](O)OCN1O < CC(C=O)N(O)CO
0, 40 ± 1, 50 ± 1

---

C=C1CC2=C1C(Cl)SCC2 < C=C=C1C(=C)CCSC1Cl < C=C1CC(CC=S)/C1=C/Cl < CC1=CC2=C1C(Cl)SCC2 ≈ C[C@]12C[C@]13CCSC(Cl)=C32
0, 7 ± 1, 18 ± 1, 32 ± 1, 32 ± 1